Easiest reactions found, calculated (electronic energies, gas phase; products apart; closed-shell steps only; ±0.6 kcal/mol)

COCC[SiH2]C(C)=O

| product | barrier (kcal/mol) | reaction energy (kcal/mol) |
|---|---|---|
| COCC[Si@H]1O[C@@H]1C | 55.2 | -2.1 |
| COCC/[SiH]=C(/C)O | 62.8 | +31.9 |
| C=C[SiH2]C(C)=O.CO | 66.0 | +19.9 |
| C=C(O)[SiH2]CCOC | 67.5 | +7.5 |

* * *

C[SiH2]c1ccc(F)cc1

| product | barrier (kcal/mol) | reaction energy (kcal/mol) |
|---|---|---|
| C=[SiH2].Fc1ccccc1 | 91.5 | +52.8 |
| F[C@@H]1C=C[C@]2(C=C1)C[SiH2]2 | 95.8 | +50.7 |
| C[Si@H]1[C@H]2C=C(F)C=C[C@H]21 | 96.4 | +39.1 |
| C[SiH2]C1=CCC(F)=C=C1 | 109.6 | +74.4 |

* * *

ClCC[SiH2]Oc1ccccc1

| product | barrier (kcal/mol) | reaction energy (kcal/mol) |
|---|---|---|
| C=C[SiH2]Oc1ccccc1.Cl | 59.6 | +19.5 |

* * *

CC(=O)CC[SiH2]C1CC1

| product | barrier (kcal/mol) | reaction energy (kcal/mol) |
|---|---|---|
| C[C@H]1CC[Si@H](C2CC2)O1 | 44.5 | -33.9 |
| C/C(O)=C\C[SiH2]C1CC1 | 68.6 | +10.7 |
| C=C(O)CC[SiH2]C1CC1 | 68.8 | +11.4 |
| C=C=O.CC[SiH2]C1CC1 | 91.2 | +28.4 |
| C.O=C=CC[SiH2]C1CC1 | 93.5 | +26.9 |